Lowest calculated barriers found (gas phase, no zero-point energy; reactants and products apart; closed-shell steps only; from a machine-learned potential)

reactant: CNC.NCCF
product: CN(C)CCN.F
reaction energy: -33 ± 2 kJ/mol
barrier: 238 ± 2 kJ/mol


reactant: C[Si](C)(C)CF
product: CC[Si](C)(C)F
reaction energy: -213 ± 2 kJ/mol
barrier: 246 ± 2 kJ/mol

reactant: C[Si](C)(C)CF
product: C[Si]1(C)CC1.F
reaction energy: 110 ± 2 kJ/mol
barrier: 369 ± 2 kJ/mol

reactant: C[Si](C)(C)CF
product: C=[Si](C)C.CF
reaction energy: 206 ± 2 kJ/mol
barrier: 390 ± 2 kJ/mol

reactant: C[Si](C)(C)CF
product: C.C=[Si](C)CF
reaction energy: 223 ± 2 kJ/mol
barrier: 390 ± 2 kJ/mol

reactant: C[Si](C)(C)CF
product: C.C[Si](C)=CF
reaction energy: 222 ± 2 kJ/mol
barrier: 410 ± 2 kJ/mol


reactant: C1=CCC=C1.C=CCCC(=O)OC(C)=O
product: C=CCCC(=O)OC(C)(O)C1C=CC=C1
reaction energy: -47 ± 3 kJ/mol
barrier: 149 ± 3 kJ/mol


reactant: C=NNCC.NC1=CPCC1
product: CCNN(C)C1PCCC1=N
reaction energy: -32 ± 3 kJ/mol
barrier: 163 ± 3 kJ/mol


reactant: CC(=O)NCF.NO
product: CC(O)(NCF)ON
reaction energy: -9 ± 2 kJ/mol
barrier: 158 ± 2 kJ/mol

reactant: CC(=O)NCF.NO
product: CC(=O)ON.NCF
reaction energy: -9 ± 2 kJ/mol
barrier: 168 ± 2 kJ/mol

reactant: CC(=O)NCF.NO
product: CC(=O)NO.NCF
reaction energy: -6 ± 2 kJ/mol
barrier: 174 ± 2 kJ/mol


reactant: C#CCCF.CS
product: C=C(CCF)SC
reaction energy: -158 ± 2 kJ/mol
barrier: 220 ± 2 kJ/mol

reactant: C#CCCF.CS
product: CS/C=C/CCF
reaction energy: -148 ± 2 kJ/mol
barrier: 221 ± 2 kJ/mol

reactant: C#CCCF.CS
product: C=C(CS)CCF
reaction energy: -156 ± 2 kJ/mol
barrier: 334 ± 9 kJ/mol


reactant: B.FCOc1ccccc1
product: BC1(OCF)C=CC=CC1
reaction energy: 11 ± 3 kJ/mol
barrier: 76 ± 3 kJ/mol

reactant: B.FCOc1ccccc1
product: BF.COc1ccccc1
reaction energy: -204 ± 3 kJ/mol
barrier: 94 ± 3 kJ/mol

reactant: B.FCOc1ccccc1
product: BC1C=CCC=C1OCF
reaction energy: -5 ± 3 kJ/mol
barrier: 155 ± 3 kJ/mol

reactant: B.FCOc1ccccc1
product: FC[O+]1[BH2-]C12C=CCC=C2
reaction energy: 8 ± 3 kJ/mol
barrier: 173 ± 3 kJ/mol

reactant: B.FCOc1ccccc1
product: B[C@@H]1C=CC=C[C@H]1OCF
reaction energy: -1 ± 3 kJ/mol
barrier: 180 ± 3 kJ/mol


reactant: NC(=C=O)NO.NC(F)C(=O)Br
product: Br.NC(=C=O)NOC(=O)C(N)F
reaction energy: -14 ± 4 kJ/mol
barrier: 98 ± 4 kJ/mol

reactant: NC(=C=O)NO.NC(F)C(=O)Br
product: N[C@@H](F)[C@](O)(Br)NC(=C=O)NO
reaction energy: -36 ± 4 kJ/mol
barrier: 116 ± 4 kJ/mol

reactant: NC(=C=O)NO.NC(F)C(=O)Br
product: NC(=C=O)NO[C@@](O)(Br)[C@@H](N)F
reaction energy: -41 ± 4 kJ/mol
barrier: 201 ± 4 kJ/mol


reactant: CC1N/C1=C\Cl.CCC=C(F)F
product: C/C=C\C(F)(F)[C@@]1(CCl)N[C@@H]1C
reaction energy: -167 ± 4 kJ/mol
barrier: 138 ± 4 kJ/mol


reactant: C=CO.CC(=O)OC(=O)CS(C)=O
product: [CH2-][S+](CC(=O)OC(C)=O)OCCO
reaction energy: 62 ± 4 kJ/mol
barrier: 311 ± 4 kJ/mol


reactant: CCCC(CC)CCO
product: C=CC(CC)CCC.O
reaction energy: 43 ± 2 kJ/mol
barrier: 299 ± 2 kJ/mol

reactant: CCCC(CC)CCO
product: C=C(CC)CCC.CO
reaction energy: 93 ± 2 kJ/mol
barrier: 373 ± 9 kJ/mol

reactant: CCCC(CC)CCO
product: C=O.CCCC(C)CC
reaction energy: 71 ± 2 kJ/mol
barrier: 384 ± 2 kJ/mol

reactant: CCCC(CC)CCO
product: C=C.CCCCCCO
reaction energy: 104 ± 2 kJ/mol
barrier: 478 ± 2 kJ/mol


reactant: CS.FCOC(F)(F)F
product: CSCOC(F)(F)F.F
reaction energy: -30 ± 3 kJ/mol
barrier: 277 ± 3 kJ/mol

reactant: CS.FCOC(F)(F)F
product: CSC(F)(F)OCF.F
reaction energy: 9 ± 3 kJ/mol
barrier: 319 ± 3 kJ/mol

reactant: CS.FCOC(F)(F)F
product: CF.OC(F)(F)F.[CH]S
reaction energy: 287 ± 3 kJ/mol
barrier: 368 ± 3 kJ/mol

reactant: CS.FCOC(F)(F)F
product: F.FC(F)(F)OCCS
reaction energy: -43 ± 3 kJ/mol
barrier: 375 ± 3 kJ/mol

reactant: CS.FCOC(F)(F)F
product: CSC(F)(F)F.OCF
reaction energy: 25 ± 3 kJ/mol
barrier: 387 ± 3 kJ/mol